Computed reactant, transition state and product (gas phase, no zero-point energy; machine-learned potential, ±0.8 kcal/mol)

C[C@@H]1C(=S)N(C)C[C@@]1(C)C=O → CC1=C(S)N(C)CC1(C)C=O ([1,3] hydrogen shift)

Start (Å)
C -1.36 1.81 -0.06
C -1.13 0.34 0.27
C -0.24 0.23 1.49
S -0.69 0.59 3.04
N 0.98 -0.15 1.08
C 2.15 -0.24 1.92
C 1.09 -0.32 -0.36
C -0.37 -0.46 -0.82
C -0.60 -0.01 -2.25
C -0.76 -1.91 -0.65
O -1.21 -2.61 -1.53
H -2.01 1.92 -0.92
H -0.42 2.32 -0.28
H -1.82 2.30 0.79
H -2.10 -0.12 0.50
H 1.83 -0.20 2.95
H 2.83 0.59 1.72
H 2.66 -1.18 1.73
H 1.56 0.55 -0.82
H 1.69 -1.20 -0.60
H -0.29 1.02 -2.39
H -0.02 -0.64 -2.93
H -1.65 -0.11 -2.53
H -0.61 -2.32 0.37

Saddle point (Å), 65 kcal/mol above the start
C -1.87 1.56 -0.11
C -0.93 0.43 0.22
C -0.04 0.44 1.33
S -0.76 0.68 2.88
N 1.16 -0.05 1.05
C 2.15 -0.46 2.01
C 1.26 -0.37 -0.38
C -0.20 -0.32 -0.90
C -0.30 0.28 -2.29
C -0.78 -1.72 -0.87
O -1.39 -2.24 -1.77
H -2.73 1.20 -0.67
H -1.38 2.33 -0.71
H -2.24 2.03 0.80
H -1.64 0.07 1.61
H 1.70 -0.41 3.00
H 3.01 0.20 1.98
H 2.48 -1.48 1.80
H 1.89 0.36 -0.90
H 1.72 -1.36 -0.49
H 0.09 1.29 -2.30
H 0.27 -0.32 -3.00
H -1.33 0.29 -2.63
H -0.63 -2.25 0.09

Product (Å), 20 kcal/mol from the start
C -2.08 1.20 -0.16
C -0.80 0.48 0.10
C -0.18 0.23 1.27
S -0.63 0.71 2.89
N 0.95 -0.60 1.14
C 2.09 -0.34 2.00
C 1.27 -0.57 -0.29
C -0.06 -0.30 -0.99
C 0.07 0.40 -2.32
C -0.84 -1.60 -1.12
O -1.48 -1.92 -2.09
H -2.88 0.51 -0.43
H -1.96 1.90 -0.99
H -2.40 1.76 0.71
H -1.93 0.90 2.61
H 1.78 -0.41 3.05
H 2.52 0.65 1.82
H 2.85 -1.09 1.82
H 1.95 0.27 -0.50
H 1.75 -1.50 -0.60
H 0.56 1.37 -2.18
H 0.67 -0.19 -3.01
H -0.90 0.56 -2.78
H -0.83 -2.23 -0.21

Bond lengths, start to saddle to product (Å; atoms in order): C2-H15 1.09, 1.60, 2.79; S4-H15 2.98, 1.66, 1.34


CC(=N)c1ccc(C#N)cc1 → C=C(N)c1ccc(C#N)cc1 ([1,3] hydrogen shift)

Start (Å)
C 1.66 -0.29 1.01
C 2.55 -1.35 0.42
N 2.06 0.30 2.07
C 0.38 0.01 0.32
C -0.71 0.52 1.03
C -1.90 0.82 0.39
C -2.02 0.62 -0.98
C -3.25 0.93 -1.65
N -4.25 1.19 -2.18
C -0.95 0.11 -1.71
C 0.24 -0.20 -1.06
H 1.99 -2.26 0.22
H 3.37 -1.55 1.10
H 2.96 -1.01 -0.53
H 1.39 1.02 2.35
H -0.64 0.65 2.10
H -2.74 1.20 0.95
H -1.04 -0.05 -2.77
H 1.06 -0.61 -1.63

Saddle point (Å), 65 kcal/mol above the start
C 1.63 -0.39 0.80
C 2.65 -1.28 0.35
N 2.06 0.11 1.95
C 0.32 -0.08 0.21
C -0.70 0.48 0.98
C -1.92 0.79 0.40
C -2.13 0.54 -0.96
C -3.39 0.87 -1.56
N -4.41 1.13 -2.04
C -1.12 -0.03 -1.73
C 0.10 -0.33 -1.15
H 2.41 -2.19 -0.19
H 3.02 -0.75 1.72
H 3.52 -0.75 -0.04
H 1.76 1.05 2.22
H -0.55 0.63 2.04
H -2.72 1.22 0.99
H -1.29 -0.22 -2.78
H 0.90 -0.76 -1.74

Product (Å), 2 kcal/mol from the start
C 1.73 -0.39 0.70
C 2.50 -1.38 0.23
N 2.07 0.37 1.83
C 0.40 -0.09 0.14
C -0.63 0.38 0.96
C -1.89 0.64 0.44
C -2.14 0.44 -0.91
C -3.44 0.70 -1.46
N -4.49 0.91 -1.90
C -1.11 -0.01 -1.75
C 0.14 -0.27 -1.22
H 2.13 -2.04 -0.54
H 3.02 0.23 2.13
H 3.47 -1.58 0.65
H 1.87 1.36 1.73
H -0.44 0.52 2.02
H -2.69 0.99 1.09
H -1.31 -0.16 -2.80
H 0.94 -0.60 -1.87

Changing bonds at start, saddle and product (Å; atoms numbered as listed): C2-H13 1.09, 1.52, 2.55; N3-H13 2.47, 1.31, 1.01